Easiest reactions found, calculated (gas phase, no zero-point energy; reactants and products apart)

reaction, reaction energy, barrier (kcal/mol)
CCOC1=C(C)NC(C)N1>>C/C=[NH+]/[C-](C)C(=N)OCC,13.1 ± 0.7,34.3 ± 0.7
CCOC1=C(C)NC(C)N1>>C/C=[NH+]/[C-](OCC)C(C)=N,24.1 ± 0.7,38.7 ± 0.7
CCOC1=C(C)NC(C)N1>>C/C=N\C(OCC)C(C)=N,4.2 ± 0.7,71.6 ± 0.7
CCOC1=C(C)NC(C)N1>>C/C=N\C(C)C(=N)OCC,-5.6 ± 0.7,72.6 ± 0.7
CCOC1=C(C)NC(C)N1>>CC[OH+]C1=C(C)NC(C)[N-]1,72.2 ± 0.7,77.2 ± 0.7
C=C1CC(=N)S1.N#CC1=CC1F>>N#C[C@H]1[C@H](F)[C@@H]1CC1=CC(=N)S1,-40.2 ± 0.8,18.5 ± 0.8
C=C1CC(=N)S1.N#CC1=CC1F>>N#C[C@]1(CC2=CC(=N)S2)C[C@@H]1F,-38.8 ± 0.8,24.8 ± 0.8
C=C1CC(=N)S1.N#CC1=CC1F>>N#C[C@]12CC(=S)CC(=N)[C@H]1[C@@H]2F,-55.7 ± 0.8,42.3 ± 0.8
C/C=C/S/C=C\CNC>>CC1CSC=CCN1C,-13.1 ± 0.6,46.3 ± 0.6
CO[C@H]1N[C@H](C)N1C>>C/N=C/OC.CC=N,0.2 ± 0.6,46.8 ± 0.6
CO[C@H]1N[C@H](C)N1C>>C/N=C\OC.CC=N,4.6 ± 0.6,47.7 ± 0.6
CO[C@H]1N[C@H](C)N1C>>C/C=N/C.COC=N,-1.9 ± 0.6,50.8 ± 0.6
CO[C@H]1N[C@H](C)N1C>>CC(NC=O)N(C)C,-31.1 ± 0.6,64.5 ± 0.6
CO[C@H]1N[C@H](C)N1C>>CNC(C)N(C)C=O,-31.4 ± 0.6,69.0 ± 0.6
CO[C@H]1N[C@H](C)N1C>>C=CNC(NC)OC,-5.0 ± 0.6,73.5 ± 0.6
C=NN=C=CN.S=C=C1C=CS1>>C=N/N=C(C=N)\C(S)=C1\C=CS1,-50.1 ± 0.8,1.6 ± 0.8
C=NN=C=CN.S=C=C1C=CS1>>C=N[N-]/C(=C/N)C1C=C(C#[S+])S1,-13.6 ± 2.2,10.8 ± 0.9
C1=C(N2OO2)C1.C=C1NC1CCl>>ClC[C@H]1N=C1C[C@H]1C[C@@H]1N1OO1,-65.6 ± 0.8,13.0 ± 0.8